Calculated barriers (gas phase, electronic energies; from a machine-learned potential, ±0.03 eV)

# C=C=C(CO)C(Cl)(C#N)CC

| product | barrier (eV) |
|---|---|
| C=O.CC#CC(Cl)(C#N)CC | 1.96 |
| C#C/C(CO)=C(/C#N)CC.Cl | 2.15 |
| CCC(Cl)=C=NCC#CCO | 2.24 |
| C/C=C(\Cl)C#N.CC#CCO | 2.55 |
| C=C=C1COC(=N)C1(Cl)CC | 2.62 |
| CCC(Cl)(C#N)C1=C(C)OC1 | 3.39 |
| C=C=CC(Cl)(C#N)CC.C=O | 3.79 |